Lowest calculated barriers found (gas phase, electronic energies; products apart; closed-shell steps only; from a machine-learned potential)

reaction, reaction energy, barrier (kcal/mol)
CC(C)C(C)(C)NCO>>C=O.CC(C)C(C)(C)N,15.2 ± 0.6,39.4 ± 0.6
CC(C)C(C)(C)NCO>>CC(C)C(C)C.N=CO,1.9 ± 0.6,84.1 ± 2.1
CC(C)C(C)(C)NCO>>C.C/C(=N\CO)C(C)C,11.3 ± 0.6,96.7 ± 0.7
CC(C)C(C)(C)NCO>>CC(C)=NCO.CCC,14.1 ± 0.6,97.6 ± 0.6
CC(C)C(C)(C)NCO>>C=C(C)NCO.CCC,16.7 ± 0.6,109.2 ± 0.6
C/C=N/C(C)(OC)ON>>CC/N=C(/C)OC.N=O,29.3 ± 2.1,47.9 ± 0.6
C/C=N/C(C)(OC)ON>>C=O.CC/N=C(\C)ON,11.7 ± 0.6,49.5 ± 0.6
C/C=N/C(C)(OC)ON>>C=O.CC/N=C(/C)ON,14.8 ± 0.6,50.9 ± 0.6